Calculated reaction energies (gas phase, electronic energies; relative to separate molecules; ±0.03 eV)

Start: C#CC1=CC1.CC[SiH]1CC1

| product | reaction energy (eV) |
|---|---|
| C=C=C1CC1[Si]1(CC)CC1 | -2.12 |